Calculated reaction energies (electronic energies, gas phase; reactants and products apart; closed-shell steps only; machine-learned potential)

CCCC/C(=N\N)C(C)=S
→ C=C(N=N)C(C)=S.CCC: ΔE 35.2 ± 0.7 kcal/mol


C=COC.CC(=O)NC1=CC1
→ COC(C)O/C(C)=N\C1=CC1: ΔE -2.7 ± 0.8 kcal/mol
→ C=C(NC1=CC1)OC(C)OC: ΔE 1.3 ± 0.8 kcal/mol


C#CC1=CC1.C=CC=C
→ C1=CCC(C2=CC2)=CC1: ΔE -62.8 ± 0.4 kcal/mol
→ C#CC1(CC=C=C)CC1: ΔE -35.5 ± 0.4 kcal/mol


C#N.C1=C(C2CC2)C1
→ N=CC1C=C1C1CC1: ΔE -13.3 ± 0.6 kcal/mol
→ N=CC1(C2CC2)C=C1: ΔE -8.4 ± 0.6 kcal/mol
→ C=NC1C=C1C1CC1: ΔE -5.7 ± 0.6 kcal/mol
→ C=NC1(C2CC2)C=C1: ΔE -1.2 ± 0.6 kcal/mol
→ C=NC1CC1=C1CC1: ΔE -3.7 ± 0.6 kcal/mol


C=C=CCC(=C)CC=O
→ C=C1C[C@]2(CC=O)C[C@H]12: ΔE 0.4 ± 0.4 kcal/mol
→ C=C1C=CC(=C)C(O)C1: ΔE -32.2 ± 0.4 kcal/mol
→ C=C/C=C/C(=C)CC=O: ΔE -18.9 ± 0.4 kcal/mol


CCCBOC.Cl[C@@]1(Br)[C@H]2O[C@H]21
→ CCCB(CO/C=C(\Cl)Br)OC: ΔE -66.3 ± 0.8 kcal/mol


C1=C(c2ccco2)C1.c1ccncc1
→ C1=C[C@H]2N=C[C@@H]1[C@H]1C[C@@]21c1ccco1: ΔE -23.3 ± 1.0 kcal/mol
→ C1=CCC(C2(c3ccco3)C=C2)N=C1: ΔE 11.0 ± 1.0 kcal/mol


C1=CC1.O=[N+]([O-])O
→ O=[N+]([O-])OC1CC1: ΔE -42.7 ± 0.5 kcal/mol
→ ON1O[C@@H]2C[C@@H]2O1: ΔE -29.4 ± 0.5 kcal/mol


N#CC1N=CCON1N
→ N#CC(N=N)/N=C\CO: ΔE -10.4 ± 0.7 kcal/mol
→ N#CC(/N=C\CO)=N/N: ΔE -26.6 ± 0.7 kcal/mol
→ N#CC(/N=C\CO)=N\N: ΔE -25.0 ± 0.6 kcal/mol
→ N=C=C/N=C\CON=N: ΔE 27.1 ± 0.7 kcal/mol
→ N#C[C@H]1N[C@@H]2CON1N2: ΔE -2.2 ± 0.6 kcal/mol


C[BH2-]/[O+]=C(/F)CS
→ CBOC(F)CS: ΔE -39.1 ± 0.5 kcal/mol
→ BOC(C)(F)CS: ΔE -30.7 ± 0.5 kcal/mol
→ C[BH2-][OH+]C1(F)CS1: ΔE 22.7 ± 0.5 kcal/mol


C=C=NC(C)C(C)C
→ C=CC(C)C.CC#N: ΔE -5.5 ± 0.6 kcal/mol
→ CC#N.CC=C(C)C: ΔE -8.5 ± 0.6 kcal/mol
→ CC1=N[C@H](C)[C@@H](C)C1: ΔE -29.8 ± 0.6 kcal/mol


O.[SiH3]C1=CC1
→ O[SiH2]C1=CC1.[H][H]: ΔE -17.4 ± 0.3 kcal/mol
→ C1=CC1.O[SiH3]: ΔE -13.5 ± 0.3 kcal/mol
→ O[C@H]1C[C@@H]1[SiH3]: ΔE -32.4 ± 0.3 kcal/mol
→ OC1([SiH3])CC1: ΔE -30.1 ± 0.3 kcal/mol